Isomers, calculated energies in kcal/mol (gas phase, electronic energies; best shapes found; ±0.8 kcal/mol)

isomer,energy
CS(=O)(=O)/C=N/OC(=O)CC=O,0
C=S(=O)(O)/C=N/OC(=O)CC=O,45
CS(=O)(O)=C=NOC(=O)CC=O,45